Computed activation energies (gas phase, electronic energies; relative to separate molecules; closed-shell steps only)

CC1=CNOP(=N[S-])=[O+]1.CP1CC1(C)F
→ Cc1c[nH]op(/N=[SH]/CC2(F)CP2C)o1: barrier 1.74 ± 0.10 eV

---

CN1SC1CCl
→ C/[N+]([S-])=C/CCl: barrier 1.20 ± 0.02 eV
→ C/N=C(\S)CCl: barrier 1.96 ± 0.09 eV
→ C/N=C/CSCl: barrier 2.63 ± 0.02 eV
→ CNS/C=C/Cl: barrier 2.99 ± 0.02 eV

---

CC#C/C(C)=C(\[O-])OC(C)=O
→ C=C=O.CC=C=C(C)C(=O)[O-]: barrier 2.19 ± 0.02 eV
→ C=C=O.CC#C/C(C)=C(\[O-])O: barrier 3.09 ± 0.02 eV

---

C=C(CCl)C(Cl)OC
→ COC=C(CCl)CCl: barrier 1.73 ± 0.02 eV
→ C/C(=C\Cl)CCl.C=O: barrier 2.37 ± 0.02 eV
→ COC(Cl)C1(Cl)CC1: barrier 2.79 ± 0.09 eV
→ CO[C@H](Cl)[C@H]1C[C@@H]1Cl: barrier 3.51 ± 0.09 eV
→ C=C1CCOC1Cl.Cl: barrier 3.52 ± 0.02 eV
→ C.C=C(CCl)C(=O)Cl: barrier 3.78 ± 0.09 eV
→ C.C=C=CCl.O=CCl: barrier 3.96 ± 0.02 eV

---

CC(=C=C=N)/N=C/F
→ CC1=NC(F)NC#C1: barrier 1.65 ± 0.03 eV
→ CC1=C(C#N)N1CF: barrier 2.58 ± 0.02 eV
→ CC#CC=N.N#CF: barrier 2.69 ± 0.02 eV
→ CC(=C\C#N)/N=C/F: barrier 2.98 ± 0.02 eV

---

C/C=C1\CC(NCC)=C=N1
→ C/C=C1\C/C(=N\CC)C=N1: barrier 0.86 ± 0.03 eV
→ C/C=C\C=C(/C#N)NCC: barrier 2.29 ± 0.09 eV

---

C=C(Br)C(C)N.COBr
→ CO[C@](Br)(CBr)[C@@H](C)N: barrier 1.63 ± 0.09 eV